Easiest reactions found, calculated (electronic energies, gas phase; reactants and products apart; closed-shell steps only; ±4 kJ/mol)

Start: COS(=O)(=O)c1cccc(C2CC2)c1

| product | barrier (kJ/mol) | reaction energy (kJ/mol) | kind |
|---|---|---|---|
| C=O.O=S(=O)=C1C=C(C2CC2)C=CC1 | 306 | 280 | loss of formaldehyde |
| O=S1(O)=C2C=C(C3CC3)C=CC2CO1 | 410 | 267 |  |

Start: BNC(=O)O.C/C(N)=C\CF

| product | barrier (kJ/mol) | reaction energy (kJ/mol) | kind |
|---|---|---|---|
| BNC(=O)OC(C)(N)CCF | 42 | -75 | addition |
| BN[C@H](O)O[C@@](C)(N)/C=C/F | 235 | 74 | addition |